Lowest calculated barriers found (electronic energies, gas phase; relative to the pair in contact; products in contact)

# C=[N+]([O-])[O-].CN(C)COO

| product | barrier (kJ/mol) | reaction energy (kJ/mol) |
|---|---|---|
| CN(C)CO.O=[N+]([O-])C[O-] | 96 ± 3 | -276 ± 3 |
| CN(C)COC[N+](=O)[O-].[OH-] | 127 ± 3 | -146 ± 3 |
| CN(C)C=O.C[N+](=O)[O-].[OH-] | 161 ± 3 | -256 ± 3 |
| C=[N+]([O-])[O-].CN(C)C=O.O | 173 ± 9 | -346 ± 3 |
| C=[N+]([O-])O.CN(C)CO[O-] | 250 ± 3 | 94 ± 3 |

* * *

# C=[N+]([O-])[O-].CC(N)OS(C)(=O)=O

| product | barrier (kJ/mol) | reaction energy (kJ/mol) |
|---|---|---|
| C=S(=O)([O-])OC(C)N.C[N+](=O)[O-] | 106 ± 4 | 56 ± 4 |